Computed reactions, easiest found (gas phase, no zero-point energy; reactants and products apart; closed-shell steps only)

N/C=C/C#CS
→ N=CC=C=CS: energy change 0.3 ± 0.4 kcal/mol; barrier 85.0 ± 0.4 kcal/mol


C[O+](Cc1ccncc1)[B-](F)(F)F
→ CF.FB(F)OCc1ccncc1: energy change 31.2 ± 0.9 kcal/mol; barrier 67.2 ± 0.9 kcal/mol


C=C1CC=CCC1=C=O
→ C=C1C=CC=CC1.[C-]#[O+]: energy change -5.3 ± 0.4 kcal/mol; barrier 70.9 ± 0.4 kcal/mol
→ C=C1C=C[C@H]2C[C@@]12C=O: energy change 2.1 ± 0.4 kcal/mol; barrier 76.8 ± 2.0 kcal/mol
→ O=C=C1C[C@H]2C[C@]13C[C@H]23: energy change 63.3 ± 0.4 kcal/mol; barrier 77.5 ± 2.0 kcal/mol
→ C[C@]12C[C@H]1C=CC2=C=O: energy change 6.2 ± 0.4 kcal/mol; barrier 77.7 ± 0.4 kcal/mol


O=P(O)(O)OP(=O)(O)OCC(F)F
→ O=P([O-])(OCC(F)F)O[P+](O)(O)O: energy change 9.8 ± 0.9 kcal/mol; barrier 10.6 ± 0.9 kcal/mol
→ O=P([O-])([OH2+])OP(=O)(O)OCC(F)F: energy change 23.8 ± 0.9 kcal/mol; barrier 45.0 ± 0.9 kcal/mol
→ C=C(F)F.O=P(O)(O)OP(=O)(O)O: energy change 15.2 ± 0.9 kcal/mol; barrier 76.4 ± 0.9 kcal/mol
→ O=P1(O)OCC(F)OP(O)(O)(F)O1: energy change 10.5 ± 0.9 kcal/mol; barrier 80.2 ± 0.9 kcal/mol


N=C1CC(O)C1.OCC1(Br)C=C1
→ CC(O)CC(=N)OCC1(Br)C=C1: energy change -34.5 ± 0.8 kcal/mol; barrier 67.0 ± 0.8 kcal/mol


CC(C)C(C)(OO)N(C)N
→ CC(=O)C(C)C.CN(N)O: energy change -26.9 ± 0.7 kcal/mol; barrier 42.8 ± 2.1 kcal/mol


COC1(C(O)=S)CCO1
→ COC1(C(=O)S)CCO1: energy change -4.1 ± 0.6 kcal/mol; barrier 32.4 ± 0.6 kcal/mol
→ C=C(OC)C(O)=S.C=O: energy change 13.1 ± 0.6 kcal/mol; barrier 49.7 ± 2.1 kcal/mol
→ C=O.O/C(S)=C1/CCO1: energy change 29.6 ± 0.6 kcal/mol; barrier 53.0 ± 0.6 kcal/mol
→ COC1=C(O)SOCC1: energy change 8.9 ± 0.6 kcal/mol; barrier 53.1 ± 2.1 kcal/mol
→ C=C.COC(=O)C(O)=S: energy change -6.0 ± 0.6 kcal/mol; barrier 59.9 ± 0.6 kcal/mol
→ CO[C@]1(CC=O)S[C@@H]1O: energy change -3.0 ± 0.6 kcal/mol; barrier 64.2 ± 0.6 kcal/mol


ClC1=CSC2=CSC1C2
→ [S-]/C=C1\CC=C(Cl)C=[S+]1: energy change 2.4 ± 0.6 kcal/mol; barrier 26.6 ± 2.1 kcal/mol
→ S=C[C@]12CC=C(Cl)[C@H]1S2: energy change -11.4 ± 0.6 kcal/mol; barrier 29.2 ± 2.1 kcal/mol
→ Cl[C@]12C=[S+][C-]3C[C@H]1S[C@@H]32: energy change 48.1 ± 2.1 kcal/mol; barrier 50.5 ± 2.1 kcal/mol
→ S=C1C[C@H]2S[C@@H]1C=C2Cl: energy change -15.8 ± 0.6 kcal/mol; barrier 57.3 ± 2.1 kcal/mol


O=NC1(C=S)OCCS1
→ O/N=C(/C=S)OCC=S: energy change 4.5 ± 0.7 kcal/mol; barrier 37.5 ± 0.6 kcal/mol
→ O=N/C(=C/S)OCC=S: energy change 13.4 ± 0.7 kcal/mol; barrier 44.3 ± 0.6 kcal/mol
→ CC=S.O=NC(=O)C=S: energy change 27.9 ± 2.1 kcal/mol; barrier 73.6 ± 0.8 kcal/mol
→ C=COC(S)(C=S)N=O: energy change 22.6 ± 0.6 kcal/mol; barrier 78.0 ± 2.1 kcal/mol


C/C=C/C(CS)C(=O)CCl
→ C[C@H]1C[C@@H](C(=O)CCl)CS1: energy change -17.4 ± 0.7 kcal/mol; barrier 57.9 ± 2.1 kcal/mol
→ C[C@H]1C[C@H](C(=O)CCl)CS1: energy change -17.3 ± 0.7 kcal/mol; barrier 58.0 ± 0.7 kcal/mol
→ C[C@H]1C=C(CS)[C@H](CCl)O1: energy change -1.2 ± 0.7 kcal/mol; barrier 66.7 ± 0.7 kcal/mol
→ C/C=C/C(CS)/C(O)=C\Cl: energy change 14.2 ± 0.7 kcal/mol; barrier 67.1 ± 0.7 kcal/mol
→ C/C=C/[C@H]1CSO[C@H]1CCl: energy change 13.0 ± 0.7 kcal/mol; barrier 90.6 ± 0.7 kcal/mol


N=C(N)CC(O)=C1CC1
→ NC1(N)CC(=C2CC2)O1: energy change 15.4 ± 0.6 kcal/mol; barrier 40.6 ± 0.7 kcal/mol
→ C=C(O)C1CC1.N#CN: energy change 9.5 ± 0.7 kcal/mol; barrier 44.0 ± 0.7 kcal/mol
→ C=C(O)C1CC1.N=C=N: energy change 13.0 ± 0.7 kcal/mol; barrier 49.9 ± 0.6 kcal/mol
→ N=C(N)C=C=C1CC1.O: energy change 26.7 ± 0.6 kcal/mol; barrier 79.8 ± 0.7 kcal/mol
→ CC(=N)N.O=C=C1CC1: energy change 18.6 ± 0.6 kcal/mol; barrier 92.5 ± 0.6 kcal/mol


O=CCOP(=O)(O)OP(=O)(O)O
→ O=CCOP(=O)([O-])O[P+](O)(O)O: energy change 15.6 ± 0.8 kcal/mol; barrier 16.2 ± 0.8 kcal/mol
→ O=P(O)(O)OP(=O)(O)O/C=C\O: energy change 12.2 ± 0.8 kcal/mol; barrier 44.4 ± 0.9 kcal/mol